Calculated relative energies of isomers, kcal/mol (electronic energies, gas phase; best shapes found)

CC(S)(CC#N)C(=O)N=O  0.0
CC(C)(SC#N)C(=O)N=O  3.5 ± 2.1
CC1(C(=O)N=O)CC(=N)S1  6.6 ± 2.1
C=C(CC(=N)S)C(=O)N=O  12.0 ± 2.1
CC1(C(=O)N=O)C=C(N)S1  14.6 ± 2.1
C[C@@]1(C(=O)N=O)S[C@H]2N[C@H]21  32.9 ± 2.1

---

N/C=C/C=C/B(O)O  0.0
N=C/C=C\CB(O)O  3.0 ± 0.6
N=CC/C=C/B(O)O  5.4 ± 0.6
N[C@@H]1C=C[C@H]1B(O)O  19.4 ± 0.6
N/C=C/CC1OB1O  38.7 ± 0.6
NC/C=C/C1OB1O  41.7 ± 0.6
[NH3+]C=C=CC=[B-](O)O  66.3 ± 0.6

---

O=C1OCCC(Br)=C1Cl  0.0
O=C1CCOC(Br)=C1Cl  11.4 ± 0.6
O=CC/C(Br)=C(/Cl)C=O  21.5 ± 0.6
O=C(Br)/C(Cl)=C1\CCO1  24.1 ± 0.6
O=C=C(Cl)C1(Br)CCO1  41.6 ± 0.6
O=C=C(Cl)[C@@H]1OC[C@@H]1Br  47.0 ± 0.6

---

C=C/C=C(\C)CCO  0.0
C1CC(C2CC2)CO1  2.6 ± 0.3
C=C(CCO)C1CC1  8.5 ± 0.3
CC1(C2CC2)CCO1  13.3 ± 0.3

---

CS(=O)/C=C/C=C\N  0.0
CS(=O)C/C=C\C=N  3.5 ± 0.6
[CH2-][S+](O)/C=C/C=C\N  30.9 ± 0.6
C[S+](O)/[C-]=C/C=C\N  37.2 ± 0.6
C[S+](O)/C=C/[C-]=C\N  43.5 ± 0.6

---

FC1C=CCC1  0.0
C=C/C=C\CF  18.5 ± 0.4
C=CC/C=C\F  20.5 ± 0.4
C=C(F)C1CC1  21.7 ± 0.4
F/C=C\C1CC1  25.1 ± 0.4
CCC=C=CF  33.8 ± 0.4
FCCC1C=C1  52.4 ± 0.4